Easiest reactions found, calculated (gas phase, electronic energies; relative to separate molecules; products apart, ions in contact; closed-shell steps only)

From CSCBN(C)C(C)C
- CS[BH-]1C[N+]1(C)C(C)C: barrier 66.4 ± 2.1 kcal/mol, reaction energy 18.8 ± 0.6 kcal/mol
- CSB(C)N(C)C(C)C: barrier 68.1 ± 0.6 kcal/mol, reaction energy -24.0 ± 0.6 kcal/mol
- C=CC.CNBCSC: barrier 97.0 ± 0.6 kcal/mol, reaction energy 18.6 ± 0.6 kcal/mol  (loss of propene)

---

From C=C(N)NO.OC1=NNO1
- C/C(N)=[NH+]/[O-].O=C1NNO1: barrier -13.6 ± 0.7 kcal/mol, reaction energy -25.8 ± 0.7 kcal/mol
- C/C(N)=[NH+]/O.[O-]C1=NNO1: barrier -7.6 ± 0.7 kcal/mol, reaction energy -28.9 ± 0.7 kcal/mol  (hydrogen transfer between molecules)
- N/C(CN1NOC1O)=N/O: barrier 45.8 ± 0.8 kcal/mol, reaction energy -21.7 ± 0.7 kcal/mol  (addition)

---

From CC(C)(Cl)C=N.N=c1cc[nH]s1
- CC(C)(Cl)[C@@H](N)[C@@H]1C=NSC1=N: barrier 12.2 ± 0.9 kcal/mol, reaction energy -23.5 ± 0.8 kcal/mol  (addition)
- CC(C)(Cl)C(N)NC1=C=CNS1: barrier 36.5 ± 0.9 kcal/mol, reaction energy 12.7 ± 0.8 kcal/mol  (addition)
- CC(C)(Cl)/C=N/C1(N)C=CNS1: barrier 44.0 ± 0.8 kcal/mol, reaction energy -7.6 ± 0.8 kcal/mol  (addition)
- CC(C)(Cl)[C@@H]1NC2=C[C@@H](NS2)N1: barrier 45.6 ± 0.8 kcal/mol, reaction energy 36.8 ± 0.8 kcal/mol  ([4+2] cycloaddition)

---

From O=C1OC2=CCOC1O2
- C=CC(=O)OC(=O)C=O: barrier 14.9 ± 0.4 kcal/mol, reaction energy -45.2 ± 0.4 kcal/mol
- O=C=CCOC=O.[C-]#[O+]: barrier 19.8 ± 0.4 kcal/mol, reaction energy -37.8 ± 0.5 kcal/mol  (loss of carbon monoxide)

---

From C=C1O/C1=C/S.FCC(=S)Cl
- C=C1O[C@@]1(C=S)S[C@H](Cl)CF: barrier 14.3 ± 0.8 kcal/mol, reaction energy -26.6 ± 0.8 kcal/mol  (addition)
- C=C1O[C@@]12S[C@H]2[C@](S)(Cl)CF: barrier 24.9 ± 0.8 kcal/mol, reaction energy -26.4 ± 0.8 kcal/mol
- C=C1OC1(CS)S/C(Cl)=C/F: barrier 25.4 ± 0.8 kcal/mol, reaction energy -29.9 ± 0.8 kcal/mol  (addition)
- [O-]C1=C2CSC(Cl)(CF)C1[SH+]2: barrier 30.9 ± 0.8 kcal/mol, reaction energy -19.3 ± 0.8 kcal/mol
- [O-]C1=C2C[S+]2C(Cl)(CF)C1S: barrier 31.9 ± 0.8 kcal/mol, reaction energy -26.8 ± 0.8 kcal/mol

---

From CCNC(C)O
- CC=O.CCN: barrier 39.6 ± 0.4 kcal/mol, reaction energy 13.7 ± 0.4 kcal/mol  (loss of acetaldehyde)
- C/C=N\CC.O: barrier 52.0 ± 0.4 kcal/mol, reaction energy 13.4 ± 0.4 kcal/mol  (loss of water)
- C/C=N/CC.O: barrier 53.4 ± 0.4 kcal/mol, reaction energy 9.8 ± 0.4 kcal/mol  (loss of water)
- C=CNCC.O: barrier 54.8 ± 0.4 kcal/mol, reaction energy 14.3 ± 0.4 kcal/mol  (loss of water)
- C=C.CC(N)O: barrier 72.7 ± 0.4 kcal/mol, reaction energy 20.1 ± 0.4 kcal/mol  (loss of ethylene)
- CCNC(C)=O.[H][H]: barrier 75.3 ± 0.4 kcal/mol, reaction energy 5.9 ± 0.4 kcal/mol  (loss of hydrogen)
- C.CCNC=O: barrier 77.8 ± 0.4 kcal/mol, reaction energy -4.5 ± 0.4 kcal/mol  (loss of methane)
- C.CC/N=C\O: barrier 89.8 ± 0.4 kcal/mol, reaction energy 10.8 ± 0.4 kcal/mol  (loss of methane)
- C.CC/N=C/O: barrier 98.4 ± 0.4 kcal/mol, reaction energy 7.2 ± 0.4 kcal/mol  (loss of methane)